Isomers, calculated energies in kcal/mol (gas phase, electronic energies; best shapes found; from a machine-learned potential)

| isomer | energy |
|---|---|
| FC(=S)COc1ccccc1 | 0.0 |
| F/C(S)=C\Oc1ccccc1 | 8.1 ± 0.8 |
| F/C(S)=C/Oc1ccccc1 | 8.9 ± 0.8 |
| C=C(F)SC1C=CC=CC1=O | 16.8 ± 0.8 |
| F[C@]12COC3=C[C@H](C=C[C@H]31)S2 | 39.7 ± 0.9 |
| F/C([S-])=C/[O+]=C1/C=CC=CC1 | 46.9 ± 2.1 |

| isomer | energy |
|---|---|
| CCC1=CNCSS1 | 0.0 |
| CC/C(S)=C/NC=S | 4.0 ± 0.6 |
| CCC(=S)CNC=S | 5.2 ± 0.6 |
| C=N/C=C(/CC)SS | 17.7 ± 0.6 |
| CCC(=S)/C=[NH+]\C[S-] | 44.4 ± 2.1 |

| isomer | energy |
|---|---|
| FC1CCS1 | 0.0 |
| FCC1CS1 | 0.4 ± 0.3 |
| FCCC=S | 3.1 ± 0.3 |
| FC/C=C/S | 4.0 ± 0.3 |
| FSC1CC1 | 20.1 ± 0.4 |

| isomer | energy |
|---|---|
| NCC(=S)S | 0.0 |
| NC=C(S)S | 2.0 ± 0.3 |
| N[C@H]1S[C@H]1S | 4.3 ± 0.3 |
| NC1(S)CS1 | 4.8 ± 0.3 |
| SC1(S)CN1 | 21.4 ± 0.3 |